Calculated reaction energies (electronic energies, gas phase; reactants and products apart; ±0.7 kcal/mol)

reactant: C#CN(C)CC.C[SiH](C)O
product: C=C(O[SiH](C)C)N(C)CC
reaction energy: -37.2 kcal/mol

reactant: C#CN(C)CC.C[SiH](C)O
product: CCN(C)[C]CO[SiH](C)C
reaction energy: 2.6 kcal/mol

reactant: C#CN(C)CC.C[SiH](C)O
product: C.C#CN(C)CC[SiH](C)O
reaction energy: -0.3 kcal/mol